Computed reactant, transition state and product (gas phase, no zero-point energy; ±0.6 kcal/mol)

CN(C(=O)O)C1CN1 → CNC1CN1.O=C=O (loss of carbon dioxide)

16
reactant, positions in Å
C -0.02 -1.20 -1.29
N -0.30 -0.02 -0.49
C -1.05 0.97 -1.11
O -1.64 0.82 -2.15
O -1.10 2.15 -0.46
C 0.64 0.35 0.50
C 0.84 -0.54 1.66
N 0.13 0.74 1.83
H 0.19 -2.04 -0.63
H 0.85 -1.05 -1.95
H -0.88 -1.42 -1.91
H -0.60 2.13 0.37
H 1.48 0.96 0.18
H 1.81 -0.59 2.13
H 0.24 -1.44 1.70
H -0.86 0.53 1.85

16
transition state, 37 kcal/mol above the reactant
C -0.41 -1.18 -1.19
N -0.42 -0.01 -0.31
C -0.92 1.27 -1.04
O -0.39 1.75 -2.00
O -1.94 1.52 -0.30
C 0.85 0.21 0.35
C 1.02 -0.38 1.68
N 0.88 1.08 1.50
H -0.14 -2.06 -0.61
H 0.30 -1.03 -1.99
H -1.41 -1.31 -1.61
H -1.49 0.44 0.24
H 1.67 0.31 -0.35
H 2.00 -0.70 2.01
H 0.18 -0.93 2.09
H -0.05 1.38 1.75

16
product, -2 kcal/mol relative to the reactant
C -0.39 -1.52 -1.12
N -0.60 -0.38 -0.24
C -0.92 2.33 -1.22
O -0.14 2.10 -2.04
O -1.71 2.60 -0.41
C 0.63 0.09 0.33
C 1.06 -0.24 1.71
N 0.58 1.12 1.35
H 0.12 -2.36 -0.65
H 0.20 -1.20 -1.98
H -1.36 -1.86 -1.49
H -1.23 -0.64 0.51
H 1.39 0.26 -0.43
H 2.10 -0.30 1.98
H 0.39 -0.88 2.28
H -0.38 1.24 1.65

Changing bonds at start, saddle and product (Å; atoms numbered as listed): N2-C3 1.39, 1.55, 2.91; O5-H12 0.96, 1.28, 3.40; N2-H12 2.33, 1.28, 1.01


CC(=O)[n+]1ccccc1Br → CC1=[O+][C@H]2C=C[C@@H]1N=C2Br

17
reactant, positions in Å
C 1.13 -0.21 -2.19
C 0.28 -1.23 -1.78
C -0.22 -1.21 -0.50
N 0.10 -0.20 0.34
C 0.93 0.79 -0.03
C 1.46 0.81 -1.31
Br 1.35 2.10 1.22
H 1.54 -0.21 -3.19
H 0.01 -2.04 -2.44
H -0.87 -1.97 -0.10
H 2.13 1.61 -1.58
C -1.72 0.47 1.96
C -0.46 -0.30 1.78
O 0.13 -1.00 2.52
H -1.60 1.50 1.62
H -2.00 0.44 3.01
H -2.50 0.00 1.36

17
transition state, 51 kcal/mol above the reactant
C 1.31 -0.14 -1.40
C 0.04 -0.61 -1.47
C -0.90 -0.01 -0.50
N -0.80 1.42 -0.34
C 0.41 1.84 -0.30
C 1.51 0.88 -0.43
Br 0.83 3.63 -0.07
H 2.15 -0.59 -1.92
H -0.25 -1.46 -2.06
H -1.93 -0.32 -0.60
H 2.49 1.14 -0.06
C -1.23 -1.30 1.78
C -0.32 -0.51 0.92
O 0.80 -0.17 1.21
H -2.09 -0.67 2.01
H -0.73 -1.61 2.69
H -1.59 -2.16 1.21

17
product, +42 kcal/mol relative to the reactant
C 1.27 -0.17 -1.34
C 0.02 -0.60 -1.53
C -0.96 -0.05 -0.51
N -0.87 1.44 -0.43
C 0.34 1.80 -0.27
C 1.37 0.69 -0.11
Br 0.88 3.57 -0.22
H 2.13 -0.38 -1.95
H -0.31 -1.27 -2.30
H -1.98 -0.36 -0.65
H 2.35 0.99 0.22
C -1.09 -1.29 1.81
C -0.38 -0.50 0.80
O 0.80 -0.11 1.02
H -1.95 -0.69 2.14
H -0.45 -1.53 2.65
H -1.49 -2.19 1.34

Bond lengths, start to saddle to product (Å; atoms in order): N4-C13 1.54, 2.36, 2.34; C3-C13 2.47, 1.62, 1.50; C6-O14 4.44, 2.08, 1.50


BNSCC(C)NCCl → BNSCC(C)N=C.Cl (loss of hydrogen chloride)

21
reactant, positions in Å
B 3.13 1.55 2.00
N 2.23 1.93 0.99
S 0.55 1.70 1.04
C 0.39 0.14 0.13
C -1.05 -0.36 0.25
C -2.03 0.55 -0.47
N -1.19 -1.75 -0.20
C -1.37 -2.06 -1.55
Cl 0.06 -1.71 -2.69
H 2.72 0.98 2.95
H 4.28 1.83 1.84
H 2.55 2.42 0.17
H 0.68 0.28 -0.91
H 1.08 -0.57 0.60
H -1.31 -0.38 1.31
H -1.75 0.68 -1.52
H -3.04 0.15 -0.42
H -2.02 1.53 -0.01
H -0.53 -2.36 0.25
H -2.18 -1.49 -1.99
H -1.53 -3.12 -1.68

21
transition state, 24 kcal/mol above the reactant
B 3.07 1.58 1.93
N 2.20 1.95 0.90
S 0.52 1.77 0.93
C 0.36 0.18 0.09
C -1.07 -0.33 0.26
C -2.11 0.58 -0.35
N -1.10 -1.67 -0.34
C -1.67 -2.02 -1.43
Cl 0.95 -2.49 -2.21
H 2.62 1.05 2.90
H 4.23 1.81 1.78
H 2.54 2.40 0.07
H 0.60 0.25 -0.97
H 1.06 -0.52 0.55
H -1.28 -0.47 1.32
H -1.88 0.80 -1.39
H -3.11 0.16 -0.28
H -2.12 1.53 0.19
H -0.33 -2.29 -0.09
H -2.36 -1.35 -1.92
H -1.46 -3.00 -1.83

21
product, +9 kcal/mol relative to the reactant
B 3.04 1.66 1.75
N 2.16 2.11 0.76
S 0.47 1.88 0.78
C 0.34 0.34 -0.17
C -1.02 -0.31 0.10
C -2.18 0.58 -0.28
N -0.97 -1.62 -0.57
C -1.83 -1.96 -1.43
Cl 1.35 -3.55 -0.19
H 2.61 1.04 2.66
H 4.19 1.94 1.62
H 2.49 2.65 -0.02
H 0.46 0.53 -1.23
H 1.13 -0.32 0.17
H -1.07 -0.54 1.17
H -2.14 0.87 -1.33
H -3.14 0.10 -0.09
H -2.15 1.49 0.32
H 0.34 -2.70 -0.31
H -2.68 -1.34 -1.72
H -1.73 -2.93 -1.89

Bond lengths, start to saddle to product (Å; atoms in order): N7-H19 1.01, 1.02, 1.71; C8-Cl9 1.87, 2.77, 3.77; Cl9-H19 3.07, 2.48, 1.33